Partners for CCCC=N: lowest calculated barriers found (gas phase, no zero-point energy; reactants and products apart; closed-shell steps only; from a machine-learned potential)

| partner | products | barrier (kcal/mol) | reaction energy (kcal/mol) |
|---|---|---|---|
| hydroxyborane | B=O.CCCCN | 18.3 ± 0.5 | -14.8 ± 0.5 |
| 1,3-butadiene | CCCC1CC=CCN1 | 28.2 ± 0.7 | -31.5 ± 0.6 |
| hydroxylamine | CCCC(N)ON | 34.9 ± 0.5 | -19.1 ± 0.5 |
| imidazole | CC/C=C/NC1NC=CN1 | 41.0 ± 0.7 | 13.0 ± 0.7 |
| dimethylamine | CCCC(N)CNC | 59.6 ± 2.1 | -20.7 ± 0.6 |
| hydrogen bromide | CCCCNBr | 60.5 ± 2.1 | 6.8 ± 0.5 |